Addition: 10 computed examples (gas phase, electronic energies; relative to separate molecules; closed-shell steps only; machine-learned potential, ±0.8 kcal/mol)

barrier, reaction energy in kcal/mol
CSC(=O)CC(C)(C)C.O=CO>>CSC(O)(CC(C)(C)C)OC=O  17.6  +6.4
C=CO.CSC(=O)CCl>>CSC(O)(CCl)CC=O  23.1  -13.6
C=COC.CSC(=O)Cc1cccs1>>CO[C@@H](C)[C@@H]1C=CS/C1=C/C(=O)SC  33.7  -10.2
CSC(=O)CBr.NN>>CSC(O)(CBr)NN  35.8  -8.3
C=P.CSC(=O)CC1CO1>>C=PO[C@@H](C[C@H]1CO1)SC  44.0  -17.3
C=[N+]=[N-].CSC(C)=O>>CSC(C)(O)C=[N+]=[N-]  47.6  -2.5
C=CC=C.CSC(=O)CS(C)(=O)=O>>C=CCCO/C(=C\S(C)(=O)=O)SC  50.4  +8.1
C=CC(=C)C.CSC(=O)CS(C)=O>>C/C=C(/C)CC(C(=O)SC)S(C)=O  53.2  -22.5
C=CC=C.CSC(=O)CP(C)C>>C=C=CCOC(CP(C)C)SC  66.9  +25.4
C#N.CSC(=O)CC1CC1>>CSC(=O)C(C=N)C1CC1  86.7  -8.7